Calculated reaction energies (gas phase, electronic energies; relative to the pair in contact; products in contact; ±0.8 kcal/mol)

Reactant: C=[O+]C.COCC[Si](C)(C)Cl
Product: COCC[Si](C)(C)[O+](C)CCl
Reaction energy: -12.6 kcal/mol

Reactant: C=[O+]C.COCC[Si](C)(C)Cl
Product: C=[O+]COC.CC[Si](C)(C)Cl
Reaction energy: -0.3 kcal/mol